Isomers, calculated energies in kcal/mol (gas phase, electronic energies; best shapes found; machine-learned potential)

N[C@@H](C(=O)S)[C@H]1CS1 < NC(C=O)C1CS1=S < N[C@@H](C=S=O)[C@H]1CS1 < N[C@H]([C@H]1CS1)[C@@H]1OS1 < C=C(S)[C@@H](N)[C@@H]1OS1 < N[C@@H](/C=[O+]\[S-])[C@H]1CS1
0.0, 21.3 ± 0.6, 23.4 ± 0.6, 38.4 ± 0.6, 39.1 ± 0.6, 57.4 ± 0.6

CCC(Cl)ON=O < CCC(Cl)[N+](=O)[O-] < ON1OCCC1Cl < CC/C(Cl)=[N+](/[O-])O
0.0, 3.4 ± 0.5, 9.7 ± 0.5, 16.5 ± 0.5

OB(O)C(Cl)CCCl < OB(O)C(CCl)CCl < O[B-]1(Cl)[OH+]CCC1Cl
0.0, 1.6 ± 0.6, 16.3 ± 0.6

FC1=C(F)CCB1 < F[C@H]1BC=C[C@@H]1F < FBCCC#CF < B/C(F)=C(/F)C=C
0.0, 6.5 ± 0.5, 9.5 ± 0.5, 26.1 ± 0.5

OCCO/C=N/S < O=CCOCNS < OCCOCN=S < SN1COCCO1 < C=NOCCOS
0.0, 6.1 ± 0.5, 25.4 ± 2.1, 34.3 ± 0.5, 45.5 ± 0.5

C=CC/C(C)=N/C(=C)C=C < C=C=C(C)/N=C(\C)CC=C < C#CC(C)/N=C(\C)CC=C < C=CCC(=C)N1C(=C)C1C
0.0, 13.7 ± 0.7, 18.6 ± 0.7, 26.5 ± 0.7